Isomers by computed energy, kJ/mol (electronic energies, gas phase; best shapes found; ±2 kJ/mol)

isomer,energy
C=N/C(CO)=N\C,0
CNC1=NCC1O,5
C=N/C(=C/O)NC,22

---

isomer,energy
CN1CCC(N)NC1,0
CN[C@@H]1CN[C@H](N)C1,14
C=NC(N)CCNC,68
[CH]NC(N)CCNC,210